Calculated barriers (gas phase, no zero-point energy; closed-shell steps only)

**CN=C=C1SCCC1Cl**
→ C=N[C][C@@H]1SCC[C@H]1Cl: Ea = 2.77 ± 0.03 eV
→ C=NC#CC(Cl)CCS: Ea = 3.25 ± 0.09 eV
→ C=CC(Cl)C(=S)/C=N\C: Ea = 3.55 ± 0.09 eV

---

**C[C@@](N)(CCl)[C@]1(C)CO1**
→ C[C@@H](C=O)[C@](C)(N)CCl: Ea = 2.70 ± 0.09 eV
→ C=C(CO)C(C)(N)CCl: Ea = 2.76 ± 0.03 eV
→ C[C@@]([NH3+])([CH-]Cl)[C@]1(C)CO1: Ea = 3.14 ± 0.03 eV
→ CC(=N)C1(C)CO1.CCl: Ea = 4.39 ± 0.03 eV